Computed reactions and their energies (gas phase, no zero-point energy; relative to separate molecules; products apart, ions in contact; closed-shell steps only; machine-learned potential)

# CN=[N+]=[N-].CS

| product | reaction energy (kcal/mol) |
|---|---|
| C/N=[SH]/C.N#N | -19.1 ± 0.4 |
| CN[N+](=[N-])SC | 13.2 ± 0.4 |
| C/N=[N+](/[NH-])SC | 17.2 ± 0.4 |
| CN=[N+]=N.C[S-] | 53.5 ± 2.0 |
| C=N/N=N/C.S | 13.6 ± 0.4 |
| CN=[N+]=NC.[SH-] | 60.2 ± 2.0 |

# CN(N)[C@@]1(S)CS[C@]1(Cl)C=O

| product | reaction energy (kcal/mol) |
|---|---|
| CN(N)C(=S)CS/C(Cl)=C\O | -13.0 ± 0.8 |
| CN(N)[C@@]12CS[C@]1(Cl)[C@@H](O)S2 | -7.2 ± 0.8 |
| CSC(Cl)(C=O)C(=S)N(C)N | -12.8 ± 0.8 |
| CNN.O=CC1(Cl)SCC1=S | 19.4 ± 0.8 |

# CP(C)C.SCC1CO1

| product | reaction energy (kcal/mol) |
|---|---|
| CP1(C)(C)CC(CS)O1 | -26.2 ± 0.6 |

# C#CCCS.c1c[nH]cn1

| product | reaction energy (kcal/mol) |
|---|---|
| SCCC1=C[C@@H]2N=C[C@H]1N2 | -6.3 ± 0.7 |
| SCCC1=C[C@@H]2C=N[C@H]1N2 | -6.8 ± 0.7 |
| SCC=C=CC1CNC=N1 | -3.5 ± 0.7 |
| C=C(CCS)C1C=NC=N1 | -19.2 ± 0.7 |
| SCC/C=C/C1C=NC=N1 | -18.9 ± 0.7 |
| SCCC#CC1C=NCN1 | 4.3 ± 0.7 |
| SCC/C=C/n1ccnc1 | -33.5 ± 0.7 |

# C/C=C(\C)C(C)C/N=C1\CO1

| product | reaction energy (kcal/mol) |
|---|---|
| C/C=C(\C)C(C)/C=N/C(C)=O | -39.8 ± 0.8 |

# FB(F)F.SCBr

| product | reaction energy (kcal/mol) |
|---|---|
| F.FB(F)SCBr | 19.0 ± 0.5 |
| F.FB(F)C(S)Br | 31.6 ± 0.5 |

# C#CCS.NO

| product | reaction energy (kcal/mol) |
|---|---|
| NO/C=C/CS | -31.8 ± 0.4 |

# NC1=C(Cl)C1N.S=C1N=CCN1

| product | reaction energy (kcal/mol) |
|---|---|
| N[C@@H]1[C@@]2(Cl)[C@H](N=C=S)CN[C@@]12N | -44.4 ± 0.8 |
| N=C1[C@@H](N)[C@]1(Cl)[C@@H]1CNC(=S)N1 | -37.3 ± 0.8 |